Isomers, calculated energies in kcal/mol (gas phase, no zero-point energy; best shapes found)

CN1CC=NC1(F)C=S < C=NC/C=N\C(F)=C\S < CN1C=CN2[C@@H](S)[C@@]12F < C[N+]1=CC=NC1(F)C[S-]
0.0, 16.0 ± 0.6, 18.5 ± 0.7, 23.5 ± 2.1

---

COC(O)Cc1ccco1 < CO[C@@H]1C[C@@]2(C=CCO2)O1 < C=C=CC(=O)CC(O)OC < CO[C@@]1(O)C[C@]12C=CCO2
0.0, 21.6 ± 0.4, 24.1 ± 0.4, 34.8 ± 0.4

---

CO[C@@]1(C)S[C@]1(N)S < C=C(OC)C(N)(S)S < CO[C@@]1(S)C[C@]1(N)S < C=C(OC)C([NH3+])([S-])S
0.0, 5.4 ± 0.6, 16.8 ± 0.6, 21.6 ± 0.6

---

O=C(O)C1(Br)CC1 < OC1=C(Br)CCO1 < O=C=C(Br)CCO < O/C(Br)=C1/CCO1
0.0, 11.2 ± 0.5, 23.5 ± 0.5, 36.2 ± 0.5

---

CC1=COC2(CN2)S1 < C/C(S)=C/OC1=NC1 < C[C@@H](S)[C@@H]1O[C@]12C=N2
0.0, 21.1 ± 0.6, 36.9 ± 0.6

---

CC1(O)NCNC1=N < CC1NCN/C1=N\O < CC1NC[NH+]=C1N[O-] < CC1=C(NO)NCN1 < C=[NH+][C-](NO)C(C)=N < CC1=C(NO)[NH2+]C[N-]1 < CC1=C(NO)[N-]C[NH2+]1
0.0, 31.8 ± 0.6, 46.6 ± 0.6, 53.0 ± 0.6, 72.0 ± 0.6, 79.2 ± 0.6, 82.8 ± 0.6

---

CCNC(=O)C=O < CC/N=C(/O)C=O < C/C=N\C(O)=C/O < C/C=N/C(O)=C\O < C/C=N\C1(O)CO1 < C=N/C(O)=C\OC
0.0, 17.7 ± 0.5, 29.5 ± 0.5, 30.3 ± 0.5, 40.9 ± 0.5, 46.3 ± 0.5

---

COC(C)(O)c1ccco1 < COC1C=C/C(=C(/C)O)O1 < CO[C@@]1(C)O[C@@]12CC=CO2
0.0, 14.8 ± 0.4, 24.3 ± 0.4

---

CC(Cl)(CS)C(=O)CF < CO[C@@H](CF)[C@@]1(Cl)CS1 < CO/C(CF)=C(/Cl)CS
0.0, 22.5 ± 0.6, 23.0 ± 0.6

---

C=C(Br)C(C)(O)CF < C[C@]1(Br)O[C@@]1(C)CF < C[C@@]1(Br)O[C@@]1(C)CF
0.0, 8.2 ± 0.6, 8.8 ± 0.6